Computed reactions and their energies (gas phase, electronic energies; reactants and products apart; from a machine-learned potential, ±0.6 kcal/mol)

reactant: CC(=O)C[C:1](C)=[C:2]=O.[ClH:3]
product: CC(=O)C[CH:1](C)[C:2](=O)[Cl:3]
bonds: broken Cl3-H4; formed C1-H4, C2-Cl3
reaction energy: -30.1 kcal/mol

reactant: CC(=O)C[C:1](C)=[C:2]=O.[ClH:3]
product: CC(=O)C[CH:1](C)[Cl:3].[O+]#[C-:2]
bonds: broken C1-C2, Cl3-H4; formed C1-Cl3, C1-H4
reaction energy: -19.5 kcal/mol

reactant: CC(=O)CC(C)=[C:1]=[O:2].[ClH:3]
product: CC(=O)C/C(C)=[C:1](/[OH:2])[Cl:3]
bonds: broken Cl3-H4; formed C1-Cl3, O2-H4
reaction energy: -11.9 kcal/mol